Calculated reactions, lowest barriers found (gas phase, no zero-point energy; relative to separate molecules; products apart, ions in contact; closed-shell steps only)

reaction, barrier, reaction energy (kJ/mol)
C=C=NO/C(Br)=C\CC >> C=C=NC(CC)C(=O)Br  24 ± 3  -242 ± 3
C=C=NO/C(Br)=C\CC >> C=CN1OC1(Br)/C=C\C  180 ± 3  -14 ± 3
C=C=CC(=C)C(=C)Br >> C=C1C=C(C(=C)Br)C1  142 ± 2  -37 ± 2
C=C=CC(=C)C(=C)Br >> C=C=CC1=C(Br)CC1  162 ± 2  9 ± 2
C=C=CC(=C)C(=C)Br >> C#C/C=C(\C)C(=C)Br  205 ± 2  -17 ± 2
C=C=CC(=C)C(=C)Br >> C#C[C@H]1C(=C)[C@]1(C)Br  237 ± 2  82 ± 2
C=C=CC(=C)C(=C)Br >> C#CC.C#CC(=C)Br  311 ± 2  168 ± 2
CN(S)C#CN >> C[N+]([S-])=C=CN  119 ± 2  -8 ± 2
CN(S)C#CN >> CN=C=C(N)S  156 ± 9  -105 ± 2
CN(S)C#CN >> C/N=C(\S)[C]N  178 ± 2  -56 ± 2
CN(S)C#CN >> CN=C=C=N.S  180 ± 2  38 ± 2
CN(S)C#CN >> CN(S)[C]C=N  299 ± 2  22 ± 2
O=C(C#CBr)N1CC1O >> O/C=C/N=C(\O)C#CBr  159 ± 3  -19 ± 3
O=C(C#CBr)N1CC1O >> O=C=C=CBr.OC1C=N1  231 ± 3  130 ± 3
O=C(C#CBr)N1CC1O >> C=C(O)/N=C(\O)C#CBr  240 ± 3  -52 ± 3
O=C(C#CBr)N1CC1O >> O=C=C=CBr.OC1=NC1  242 ± 3  111 ± 3
CC1CC(F)=C1CS >> C=C(F)/C(=C/C)CS  149 ± 2  -30 ± 2
CC1CC(F)=C1CS >> C=C(F)/C(=C\C)CS  168 ± 2  -20 ± 2
CC1CC(F)=C1CS >> C=C1[C@H](C)C[C@]1(F)S  251 ± 9  -3 ± 2
CC1CC(F)=C1CS >> C[C@H]1C[C@H](F)[C@]12CS2  258 ± 2  -22 ± 2
CC1CC(F)=C1CS >> C=C1C(F)=CC1C.S  282 ± 2  94 ± 2
CC1CC(F)=C1CS >> CC1C(CF)=C1CS  420 ± 2  116 ± 2
C=C1SC(S)=C1CSC >> C=C=C(CSC)C(=S)S  122 ± 3  25 ± 3
C=C1SC(S)=C1CSC >> C=C1SC(S)C1=C.C=S  189 ± 3  116 ± 3
C=C1SC(S)=C1CSC >> C=C(S)C(=C=S)CSC  228 ± 3  13 ± 3
CC(C)(N)CNO >> CC(C)(N)C=N.O  255 ± 2  -108 ± 2
CC(C)(N)CNO >> CC(C)([NH3+])C=N.[OH-]  289 ± 2  111 ± 2
CC(C)(N)CNO >> CC(C)(N)NCO  328 ± 9  -133 ± 2
CC(C)(N)CNO >> C.CC(=N)CNO  365 ± 9  59 ± 2
CC(C)(N)CNO >> C.C/C(N)=C/NO  421 ± 2  67 ± 2
CC(C)(N)CNO >> CC(CN)CNO  504 ± 2  20 ± 2
C=C(C)C(C)(CO)CBr >> C=O.CC(C)=C(C)CBr  176 ± 3  76 ± 3
C=C(C)C(C)(CO)CBr >> CC1(CBr)COC1(C)C  274 ± 3  15 ± 3
C=C(C)C(C)(CO)CBr >> C[C@H]1COC[C@@]1(C)CBr  321 ± 3  -32 ± 3
C=C(C)C(C)(CO)CBr >> C[C@H]1COC[C@]1(C)CBr  325 ± 3  -33 ± 3
C=C(C)C(C)(CO)CBr >> C=C(C)C(C)CBr.C=O  388 ± 3  83 ± 3
C/C=[B-](/C)C#[O+] >> C=CB(C)C=O  184 ± 2  36 ± 2
C=C(OCC)/C(S)=C\S >> CCO/C(C)=C(\S)C=S  87 ± 3  -3 ± 3
C=C(OCC)/C(S)=C\S >> CCOC1(C)S/C1=C/S  160 ± 3  16 ± 3
C=C(OCC)/C(S)=C\S >> CCOC1=C(S)C(S)C1  185 ± 3  15 ± 3
C=C(OCC)/C(S)=C\S >> C=C.CC(=O)/C(S)=C\S  199 ± 3  22 ± 3
C=C(OCC)/C(S)=C\S >> C=C(OCC)C(=S)CS  227 ± 3  -12 ± 3
C=C(CC)C1=C=CCNC1 >> C#CC(CN=C)C(=C)CC  221 ± 3  -5 ± 3
C=C(CC)C1=C=CCNC1 >> C=C(C#C/C=C\NC)CC  289 ± 9  -54 ± 3
CNC(=N)C=O.O=NC1NOO1 >> CNC(=N)C(O)O/N=C1\NOO1  118 ± 4  -142 ± 4